Calculated reactions, lowest barriers found (gas phase, no zero-point energy; reactants and products apart; closed-shell steps only; machine-learned potential)

Reactant: O/C=C1/C=CC=C=N1
Product: [O-]/C=C1/C=CC=C=[NH+]1
Reaction energy: -22.9 ± 2.1 kcal/mol
Barrier: 13.6 ± 2.1 kcal/mol

Reactant: O/C=C1/C=CC=C=N1
Product: N#C/C=C\C=C=CO
Reaction energy: -15.0 ± 2.1 kcal/mol
Barrier: 18.5 ± 2.1 kcal/mol

---

Reactant: CCCN/C(C)=C\F
Product: C=CC.CC(=N)CF
Reaction energy: 14.4 ± 0.6 kcal/mol
Barrier: 57.6 ± 0.6 kcal/mol

Reactant: CCCN/C(C)=C\F
Product: C/C(N)=C/F.C=CC
Reaction energy: 17.0 ± 0.6 kcal/mol
Barrier: 82.8 ± 0.6 kcal/mol

Reactant: CCCN/C(C)=C\F
Product: CC1=CC(C)CN1.F
Reaction energy: -7.0 ± 0.6 kcal/mol
Barrier: 89.7 ± 0.6 kcal/mol

---

Reactant: C=C(CS)CCF
Product: CC1(CCF)CS1
Reaction energy: -5.3 ± 0.5 kcal/mol
Barrier: 53.9 ± 0.5 kcal/mol

Reactant: C=C(CS)CCF
Product: C=CC(=C)CS.F
Reaction energy: 10.4 ± 0.5 kcal/mol
Barrier: 63.6 ± 0.5 kcal/mol

Reactant: C=C(CS)CCF
Product: C[C@@]1(CS)C[C@@H]1F
Reaction energy: 6.7 ± 0.5 kcal/mol
Barrier: 75.1 ± 0.5 kcal/mol

---

Reactant: NC(C#CO)CO
Product: [NH3+]C(C#C[O-])CO
Reaction energy: 7.6 ± 0.5 kcal/mol
Barrier: 36.0 ± 0.5 kcal/mol

Reactant: NC(C#CO)CO
Product: C=O.NC=C=CO
Reaction energy: 11.0 ± 0.5 kcal/mol
Barrier: 46.8 ± 0.5 kcal/mol

Reactant: NC(C#CO)CO
Product: OCC1[C-]=C(O)[NH2+]1
Reaction energy: 43.6 ± 0.5 kcal/mol
Barrier: 48.4 ± 0.5 kcal/mol

Reactant: NC(C#CO)CO
Product: NC(C=C=O)CO
Reaction energy: -28.3 ± 0.5 kcal/mol
Barrier: 63.5 ± 0.5 kcal/mol

Reactant: NC(C#CO)CO
Product: C#CO.N=CCO
Reaction energy: 21.2 ± 0.5 kcal/mol
Barrier: 74.2 ± 0.5 kcal/mol

Reactant: NC(C#CO)CO
Product: C=O.NCC#CO
Reaction energy: 23.3 ± 0.5 kcal/mol
Barrier: 95.6 ± 0.5 kcal/mol

Reactant: NC(C#CO)CO
Product: CO.N=CC#CO
Reaction energy: 22.9 ± 0.5 kcal/mol
Barrier: 109.3 ± 0.5 kcal/mol

---

Reactant: C=CC(P)C#N.COC=C=O
Product: C=CC(P)=C=N/C(O)=C/OC
Reaction energy: -6.3 ± 0.8 kcal/mol
Barrier: 30.6 ± 0.8 kcal/mol

Reactant: C=CC(P)C#N.COC=C=O
Product: C=CC(P)=C=NC(=O)COC
Reaction energy: -19.4 ± 0.8 kcal/mol
Barrier: 33.2 ± 0.8 kcal/mol

Reactant: C=CC(P)C#N.COC=C=O
Product: C=CC(P)(C#N)C(=O)COC
Reaction energy: -35.5 ± 0.8 kcal/mol
Barrier: 46.5 ± 0.8 kcal/mol

---

Reactant: N/C=N/C(Cl)=C(\O)CN
Product: NC[C@@]1(O)C(Cl)=N[C@@H]1N
Reaction energy: 15.3 ± 0.6 kcal/mol
Barrier: 44.9 ± 0.6 kcal/mol

Reactant: N/C=N/C(Cl)=C(\O)CN
Product: N=CN/C(Cl)=C(\O)CN
Reaction energy: 8.2 ± 0.6 kcal/mol
Barrier: 51.4 ± 0.6 kcal/mol

Reactant: N/C=N/C(Cl)=C(\O)CN
Product: N/C=N/[C@@H](Cl)[C@]1(O)CN1
Reaction energy: 14.5 ± 0.6 kcal/mol
Barrier: 76.9 ± 0.7 kcal/mol

Reactant: N/C=N/C(Cl)=C(\O)CN
Product: NC/N=C(\Cl)C1(O)CN1
Reaction energy: 23.0 ± 0.6 kcal/mol
Barrier: 103.3 ± 0.6 kcal/mol